Easiest reactions found, calculated (gas phase, no zero-point energy; products apart; closed-shell steps only; machine-learned potential)

N[C@H](C=O)C[C@H]1CO1
* O[C@@H]1N[C@H]1C[C@H]1CO1, barrier 61.9 ± 0.6 kcal/mol; reaction energy 18.6 ± 0.6 kcal/mol
* NC(C=O)/C=C/CO, barrier 62.5 ± 0.6 kcal/mol; reaction energy -7.9 ± 0.6 kcal/mol
* N.O=C/C=C/C1CO1, barrier 63.4 ± 0.6 kcal/mol; reaction energy 12.9 ± 0.6 kcal/mol
* CC(=O)CC(N)C=O, barrier 65.2 ± 2.1 kcal/mol; reaction energy -28.9 ± 0.6 kcal/mol
* N/C(=C/O)CC1CO1, barrier 73.1 ± 0.6 kcal/mol; reaction energy 4.9 ± 0.6 kcal/mol
* CC1CO1.NC=C=O, barrier 74.7 ± 0.6 kcal/mol; reaction energy 28.6 ± 0.6 kcal/mol